Computed reactions, easiest found (gas phase, no zero-point energy; products apart; machine-learned potential, ±0.6 kcal/mol)

reactant: C[C@@H]1SS[C@H](S)[C@H]1O
product: CC1S[SH+]C([S-])C1O
reaction energy: 29 kcal/mol
barrier: 37 kcal/mol

reactant: C[C@@H]1SS[C@H](S)[C@H]1O
product: C[C@@H]1SS[C@H](S)C1=O.[H][H]
reaction energy: 22 kcal/mol
barrier: 62 kcal/mol

reactant: C[C@@H]1SS[C@H](S)[C@H]1O
product: CC(CO)SSC=S
reaction energy: 12 kcal/mol
barrier: 79 kcal/mol

reactant: C[C@@H]1SS[C@H](S)[C@H]1O
product: CC(C=O)SSCS
reaction energy: 7 kcal/mol
barrier: 87 kcal/mol